Calculated relative energies of isomers, kcal/mol (gas phase, no zero-point energy; best shapes found; ±0.5 kcal/mol)

CC(C)C(=O)CS < CC(C)C1(O)CS1 < CC(C)=C(O)CS
0, 8, 9

O=C1CCCOC(O)C1 < O=CCC(=O)CCCO < O=C(/C=C/O)CCCO ≈ O/C=C/C1(O)CCCO1 < OC/C=C1/CCC(O)O1
0, 9, 10, 10, 11

C=C(C)C(=C)NCO < C=NC(C)(C)C(=C)O < C=C1N(CO)C1(C)C
0, 1, 22

COC(=O)CC(=O)CC=O ≈ COC(=O)/C=C(O)/C=C/O < COC(=O)CC(=O)/C=C/O < COC1=CC(=O)CC(O)O1 < COC(=O)[C@H]1C(=O)[C@H]1CO
0, 0, 3, 8, 34

C=CC/C(O)=C/C(=O)C(F)(F)F ≈ C=CCC(=O)/C=C(\O)C(F)(F)F < C=CCC(O)(C=C=O)C(F)(F)F < C=C[C@H]1C(=O)[C@H]1[C@@H](O)C(F)(F)F
0, 0, 14, 35

C1=CC(Oc2ccccc2)C=C1 < C1=C/C(=C/Oc2ccccc2)C1 < C1=C[C@@H]2[C@H]1[C@@H]2Oc1ccccc1 < C1=CC(COc2ccccc2)=C1 < C1=C[C@H]2C3=C[C@@H]1[C@@H]1[C@@H]4[C@H](O3)[C@@H]4[C@@H]12 < [C](Oc1ccccc1)C1C=CC1
0, 23, 43, 60, 61, 68